Isomers by computed energy, kcal/mol (gas phase, no zero-point energy; best shapes found; from a machine-learned potential)

isomer,energy
C=C(NC(=O)Cl)C(O)CC,0.0
C=C(/N=C(/O)Cl)C(O)CC,19.7 ± 0.7
CC[C@@H]1O[C@@]1(C)/N=C(/O)Cl,26.1 ± 0.7

isomer,energy
O=N/C=C/N=C=NCF,0.0
FCN=C=NC1C=NO1,1.9 ± 2.1
O=N/C=C\N=C=NCF,3.2 ± 2.1